Computed reactions and their energies (gas phase, electronic energies; relative to separate molecules; products apart, ions in contact)

reactant: C/C=C(/CC)NC#[C:1][SH:2]
product: C/C=C(/CC)[NH+]=C=[CH:1][S-:2]
bonds: broken S2–H3; formed C1–H3
reaction energy: 30 ± 3 kJ/mol

reactant: CC/C(NC#[C:2]S)=[CH:1]/C
product: CCC1=[NH+][C-]=[C:2](S)[CH:1]1C
bonds: formed C1–C2
reaction energy: 40 ± 3 kJ/mol

reactant: C/C=C(/C[CH3:1])N[C:2]#CS
product: C/C=C1/C[CH2:1][CH:2]([C]S)N1
bonds: broken C1–H3; formed C1–C2, C2–H3
reaction energy: 56 ± 3 kJ/mol

reactant: C/C=C(/CC)[NH:1][C:2]#CS
product: C/C=C(CC)\[N:1]=[CH:2]/[C]S
bonds: broken N1–H3; formed C2–H3
reaction energy: 111 ± 3 kJ/mol

reactant: CC[C:1](/C([NH2:3])=[CH:4]\F)=[O:2]
product: CC[C@:1]1([OH:2])C(=[NH:3])[C@@H:4]1F
bonds: broken N3–H5; formed C1–C4, O2–H5
reaction energy: 160 ± 2 kJ/mol

reactant: N/[C:2](C(=O)C[CH3:1])=[CH:3]/F
product: N[C:2]1([CH2:3]F)C(=O)C[CH2:1]1
bonds: broken C1–H4; formed C1–C2, C3–H4
reaction energy: 21 ± 2 kJ/mol

reactant: CCC(=O)/C([NH2:1])=[CH:2]\F
product: CCC(=O)C(=[NH:1])[CH2:2]F
bonds: broken N1–H3; formed C2–H3
reaction energy: -17 ± 2 kJ/mol

reactant: C1=[CH:4]C1=[S:3].CNC[C:1]1=[CH:2]C1
product: CNC[C@@:1]12C[C@@H:2]1[C@H:4]1C=C1[S:3]2
bonds: formed C1–S3, C2–C4
reaction energy: -176 ± 3 kJ/mol

reactant: C1=C[C:4]1=[S:3].CN[CH2:1]C1=[CH:2]C1
product: CN/[CH:1]=C1\C[CH:2]1[C:4]1([SH:3])C=C1
bonds: broken C1–H5; formed C2–C4, H5–S3
reaction energy: -141 ± 3 kJ/mol

reactant: C1=C[C:4]1=[S:3].CNCC1=[CH:1][CH2:2]1
product: CNCC1=[CH:2][CH:1]1[S:3][CH:4]1C=C1
bonds: broken C2–H5; formed C1–S3, H5–C4
reaction energy: -50 ± 3 kJ/mol

reactant: CSC[C:2](N)=[CH2:1].NC1([OH:3])CC1
product: CSC[C:2](N)([CH3:1])[O:3]C1(N)CC1
bonds: broken O3–H4; formed C1–H4, C2–O3
reaction energy: -59 ± 3 kJ/mol

reactant: CSC[C:2](N)=[CH2:1].NC1([OH:3])CC1
product: CSC[CH:2](N)[CH2:1][O:3]C1(N)CC1
bonds: broken O3–H4; formed C1–O3, C2–H4
reaction energy: -37 ± 3 kJ/mol

reactant: C(/C=[C:4]1/CN1)#[CH:3].CC1[N:1]=[C:2]1Br
product: C[C@H]1[N:1]2[C@@:2]1(Br)[CH:3]=C=C[C@@:4]21CN1
bonds: formed N1–C4, C2–C3
reaction energy: -113 ± 3 kJ/mol

reactant: C(/C=[C:4]1/CN1)#[CH:3].CC1[N:1]=[C:2]1Br
product: C[C@H]1[N:1]2[C@@:2]1(Br)[C@:4]1(C=C=[CH:3]2)CN1
bonds: formed N1–C3, C2–C4
reaction energy: -114 ± 3 kJ/mol

reactant: O1[P:3]2[S:2][CH2:1][CH:4]12
product: O([P:3]=[S:2])[CH:4]=[CH2:1]
bonds: broken C1–S2, P3–C4
reaction energy: -65 ± 2 kJ/mol

reactant: C1[S:1][P:2]2[O:3][CH:4]12
product: C1[S:1][CH:4]1[P:2]=[O:3]
bonds: broken S1–P2, O3–C4; formed S1–C4
reaction energy: -10 ± 1 kJ/mol

reactant: C1S[P:1]2O[CH:2]12
product: C1S[PH:1]O[C:2]1
bonds: broken P1–C2, C2–H3; formed P1–H3
reaction energy: 140 ± 1 kJ/mol

reactant: C=C=CN[CH:1](CC)[Br:2]
product: C=C=C/[NH+]=[CH:1]/CC.[Br-:2]
bonds: broken C1–Br2
reaction energy: 36 ± 3 kJ/mol

reactant: OC1=C(O)[O:2][NH:1]1
product: OC(C(O)=[O:2])=[NH:1]
bonds: broken N1–O2
reaction energy: -388 ± 2 kJ/mol

reactant: N1OC([OH:2])=C1[OH:1]
product: N1OC(=[O:2])C1=[O:1].[H:3][H:4]
bonds: broken O1–H3, O2–H4; formed H3–H4
reaction energy: -55 ± 2 kJ/mol